Isomers, calculated energies in kJ/mol (gas phase, no zero-point energy; best shapes found; ±3 kJ/mol)

CC[C@@H]1[C@H](C)SC[C@@H]1O  0
CCCC(C)SCC=O  48
CCCC(C)S/C=C/O  74
CC[C@@H]1[OH+][CH-]CS[C@@H]1C  382

---

C=C(C)/C(=N\N)C(N)=C=CC  0
C=C(C)/C(NN)=C(\N)C#CC  35
C=C1CC1(NN)C(N)=C=CC  149

---

CC/C(Br)=C/C(O)C(C)=O  0
CC(=O)C(O)CC1(Br)CC1  37
CC/C(Br)=C/C(O)=C(/C)O  42
CC[C@@H](Br)[C@H]1O[C@@H]1C(C)=O  52

---

CC(=O)CCCP  0
CC1(OP)CCC1  51
C=CCC(C)(O)P  65

---

C=CNC(=C)/C(=N\N)C(S)S  0
C=C[C@@]1(N(N)CC=N)S[C@H]1S  46
C=C=C(C(S)S)N(N)CC=N  120

---

CC1=CSSC1  0
C/C(C=S)=C/S  59
CC1(C=S)CS1  59
C=C(C)C=S=S  68
CC(C=S)C=S  92